Lowest calculated barriers found (gas phase, electronic energies; products apart; closed-shell steps only)

CSC(=O)CCCl

| product | barrier (kcal/mol) | reaction energy (kcal/mol) | kind |
|---|---|---|---|
| C=CC(=O)SC.Cl | 60 ± 1 | 18 ± 1 | loss of hydrogen chloride |
| CS.O=C=CCCl | 67 ± 1 | 37 ± 1 | loss of methanethiol |
| C=C.CSC(=O)Cl | 69 ± 1 | 25 ± 1 | loss of ethylene |
| CS/C(O)=C\CCl | 70 ± 1 | 20 ± 1 | [1,3] hydrogen shift |
| CS/C(O)=C/CCl | 74 ± 1 | 19 ± 1 | [1,3] hydrogen shift |
| CS[C@]1(O)C[C@@H]1Cl | 85 ± 2 | 31 ± 1 |  |
| Cl.O=C1CCCS1 | 87 ± 1 | -1 ± 1 | loss of hydrogen chloride |

CC(=O)CCSC(C)=O

| product | barrier (kcal/mol) | reaction energy (kcal/mol) | kind |
|---|---|---|---|
| C=CC(C)=O.CC(O)=S | 47 ± 1 | 28 ± 1 |  |
| CC1=CCSC(C)(O)O1 | 47 ± 1 | 14 ± 1 |  |
| C=C=O.CC(=O)CCS | 69 ± 1 | 35 ± 1 | loss of ketene |
| CC(=O)SC/C=C(\C)O | 71 ± 1 | 12 ± 1 | [1,3] hydrogen shift |
| C=C(O)CCSC(C)=O | 72 ± 1 | 12 ± 1 | [1,3] hydrogen shift |
| C=C(O)SCCC(C)=O | 73 ± 1 | 23 ± 1 | [1,3] hydrogen shift |
| C=CC(C)=O.CC(=O)S | 73 ± 1 | 26 ± 1 |  |
| CC(=O)SC/C=C(/C)O | 74 ± 1 | 11 ± 1 | [1,3] hydrogen shift |

O=C(CO)SCc1ccco1

| product | barrier (kcal/mol) | reaction energy (kcal/mol) | kind |
|---|---|---|---|
| C=C1OC=CC1OC(=S)CO | 51 ± 1 | 28 ± 1 | [3,3] sigmatropic shift |
| C=O.SCc1ccco1.[C-]#[O+] | 58 ± 1 | 32 ± 1 |  |
| C=C1C=CC(SC(=O)CO)O1 | 61 ± 1 | 14 ± 1 | [1,5] shift of a group |
| OC[C@]1(O)SC=C2OC=C[C@H]21 | 67 ± 1 | 21 ± 1 |  |
| O=C=CO.SCc1ccco1 | 68 ± 1 | 49 ± 1 |  |
| O=C1CO[C@H]2C=CO[C@@H]2CS1 | 77 ± 1 | 18 ± 1 |  |
| O=C(CO)SC=C=C/C=C\O | 85 ± 1 | 37 ± 1 |  |
| C=O.O=CSCc1ccco1 | 102 ± 1 | 25 ± 1 | loss of formaldehyde |

CC#CCC(=O)SCC=O

| product | barrier (kcal/mol) | reaction energy (kcal/mol) | kind |
|---|---|---|---|
| CC#CCC1(O)OC=CS1 | 42 ± 1 | 8 ± 1 |  |
| CC#CCC=O.O=C1CS1 | 65 ± 1 | 33 ± 1 |  |
| CC1=CC1C(=O)SCC=O | 70 ± 1 | 14 ± 1 |  |
| Cc1ccc(SCC=O)o1 | 70 ± 1 | -21 ± 1 |  |
| C=C=O.CC#CCC(=O)S | 76 ± 2 | 21 ± 1 | loss of ketene |
| CC1=C=CC(SCC=O)O1 | 77 ± 1 | 46 ± 1 |  |

NCCSC(=O)C[SiH3]

| product | barrier (kcal/mol) | reaction energy (kcal/mol) | kind |
|---|---|---|---|
| C=C(O[SiH3])SCCN | 33 ± 1 | 2 ± 1 | [1,3] shift of a group |
| O=C(C[SiH3])NCCS | 33 ± 1 | -7 ± 1 |  |
| C=C=O.NCCS[SiH3] | 44 ± 1 | 22 ± 1 | loss of ketene |
| C=CN.OC(=S)C[SiH3] | 57 ± 1 | 23 ± 1 |  |
| NCCS/C(O)=C/[SiH3] | 65 ± 1 | 19 ± 1 | [1,3] hydrogen shift |
| NCCS[SiH2]CC=O | 67 ± 1 | -10 ± 1 |  |

CC(=O)SCCC(=O)O

| product | barrier (kcal/mol) | reaction energy (kcal/mol) | kind |
|---|---|---|---|
| C=CC(=O)O.CC(O)=S | 48 ± 1 | 28 ± 1 |  |
| CC1(O)OC(O)=CCS1 | 53 ± 1 | 30 ± 1 |  |
| CC(=O)SCC=C(O)O | 76 ± 1 | 27 ± 1 | [1,3] hydrogen shift |
| CCSC(C)=O.O=C=O | 80 ± 1 | -5 ± 1 | loss of carbon dioxide |
| C=S.CC(=O)CC(=O)O | 95 ± 1 | 36 ± 1 |  |

CSCC(=O)SCc1ccncc1

| product | barrier (kcal/mol) | reaction energy (kcal/mol) | kind |
|---|---|---|---|
| C=C(O)SCc1ccncc1.C=S | 54 ± 1 | 45 ± 1 |  |
| CSCC=O.S=Cc1ccncc1 | 73 ± 1 | 31 ± 1 |  |

CC(=O)SCC(N)=O

| product | barrier (kcal/mol) | reaction energy (kcal/mol) | kind |
|---|---|---|---|
| CC(=O)SCC(=N)O | 48 ± 1 | 14 ± 1 | [1,3] hydrogen shift |
| C=C1OC(N)(O)CS1 | 54 ± 1 | 27 ± 1 |  |
| CC1(O)OC(=N)CS1 | 58 ± 1 | 21 ± 1 |  |
| CC(=O)S/C=C(\N)O | 59 ± 1 | 22 ± 1 | [1,3] hydrogen shift |
| C=C(O)SCC(N)=O | 71 ± 1 | 19 ± 1 | [1,3] hydrogen shift |
| CC(=O)S/C=C(\[NH3+])[O-] | 75 ± 1 | 37 ± 1 | [1,3] hydrogen shift |
| CSC(C)=O.N=C=O | 88 ± 1 | 17 ± 1 | loss of isocyanic acid |

CSC(=O)Cc1ccc(F)cc1

| product | barrier (kcal/mol) | reaction energy (kcal/mol) | kind |
|---|---|---|---|
| CS/C(O)=C/c1ccc(F)cc1 | 71 ± 1 | 16 ± 1 | [1,3] hydrogen shift |
| O=C1CC2=CC(CS1)C(F)=CC2 | 97 ± 1 | 47 ± 1 |  |
| CSC(=O)Cc1cc#ccc1.F | 99 ± 1 | 75 ± 1 | loss of hydrogen fluoride |

Nc1ccc(CC(=O)SC[N+](=O)[O-])cc1

| product | barrier (kcal/mol) | reaction energy (kcal/mol) | kind |
|---|---|---|---|
| C=S.Nc1ccc(CC(=O)ON=O)cc1 | 48 ± 1 | 23 ± 1 |  |
| Nc1ccc(CC(=O)SCON=O)cc1 | 59 ± 1 | 1 ± 1 | [1,2] shift of a group |
| Nc1ccc(CC(=O)S/C=[N+](/[O-])O)cc1 | 64 ± 1 | 14 ± 1 | [1,3] hydrogen shift |
| Nc1ccc(CC2([N+](=O)[O-])OCS2)cc1 | 84 ± 1 | 24 ± 1 |  |
| Nc1ccc(CC(=O)S(=O)CN=O)cc1 | 89 ± 2 | 21 ± 1 | [1,3] shift of a group |

O=C(CCF)SCBr

| product | barrier (kcal/mol) | reaction energy (kcal/mol) | kind |
|---|---|---|---|
| [CH2-][S+](Br)C(=O)CCF | 46 ± 1 | 31 ± 1 | [1,2] shift of a group |
| C=CC(=O)SCBr.F | 59 ± 1 | 12 ± 1 | loss of hydrogen fluoride |
| O/C(=C\CF)SCBr | 73 ± 1 | 17 ± 1 | [1,3] hydrogen shift |
| O=CCCF.S=CBr | 116 ± 1 | 33 ± 1 |  |

CS(=O)(=O)CSC(=O)CC(F)F

| product | barrier (kcal/mol) | reaction energy (kcal/mol) | kind |
|---|---|---|---|
| CS(=O)([O-])=C/[S+]=C(\O)CC(F)F | 43 ± 1 | 40 ± 1 | [1,4] hydrogen shift |
| CS(=O)(=O)CS/C(O)=C/C(F)F | 55 ± 1 | 15 ± 1 |  |
| C=S1(=O)CSC(O)(CC(F)F)O1 | 57 ± 1 | 52 ± 1 |  |
| CS1(=O)=CSC(O)(CC(F)F)O1 | 58 ± 1 | 48 ± 1 |  |
| CS(=O)(O)=CSC(=O)CC(F)F | 61 ± 1 | 34 ± 1 | [1,3] hydrogen shift |
| C=S(=O)(O)CSC(=O)CC(F)F | 64 ± 1 | 46 ± 1 | [1,3] hydrogen shift |
| CS(=O)(=O)CS.O=C=CC(F)F | 65 ± 1 | 34 ± 1 |  |